Easiest reactions found, calculated (electronic energies, gas phase; products apart; closed-shell steps only; machine-learned potential)

Reactant: C1=CC(c2ccncc2)C=CC1
Product: c1ccccc1.c1ccncc1
Barrier: 2.45 ± 0.04 eV
Reaction energy: -0.43 ± 0.04 eV

Reactant: C1=CC(c2ccncc2)C=CC1
Product: C1=C(c2ccncc2)C[C@H]2C[C@@H]12
Barrier: 2.70 ± 0.04 eV
Reaction energy: 0.31 ± 0.04 eV


Reactant: OCC[C@@H]1C=C[C@H]([SiH3])C=C1
Product: [SiH3]OCCC1C=CC=CC1
Barrier: 2.04 ± 0.03 eV
Reaction energy: -0.91 ± 0.03 eV

Reactant: OCC[C@@H]1C=C[C@H]([SiH3])C=C1
Product: [SiH3][C@H]1C=C[C@H]2CCO[C@H]2C1
Barrier: 2.56 ± 0.03 eV
Reaction energy: -0.42 ± 0.03 eV

Reactant: OCC[C@@H]1C=C[C@H]([SiH3])C=C1
Product: C=O.C[C@@H]1C=C[C@H]([SiH3])C=C1
Barrier: 4.04 ± 0.03 eV
Reaction energy: 0.81 ± 0.03 eV


Reactant: NCC1(N)CCC(=S)O1
Product: N/C=C(\N)CCC(O)=S
Barrier: 1.46 ± 0.03 eV
Reaction energy: 0.53 ± 0.03 eV

Reactant: NCC1(N)CCC(=S)O1
Product: N=C(CN)CCC(O)=S
Barrier: 1.96 ± 0.03 eV
Reaction energy: 0.29 ± 0.03 eV

Reactant: NCC1(N)CCC(=S)O1
Product: NCC1(N)CC=C(S)O1
Barrier: 2.90 ± 0.03 eV
Reaction energy: 0.63 ± 0.03 eV


Reactant: CN(OC#N)S/C=C\O
Product: C=NOC#N.OCC=S
Barrier: 1.77 ± 0.03 eV
Reaction energy: 0.53 ± 0.03 eV


Reactant: CC[C@]1(F)SCN[C@@]1(F)CCl
Product: CCC1(F)SCN=C1CCl.F
Barrier: 1.92 ± 0.03 eV
Reaction energy: 0.40 ± 0.03 eV

Reactant: CC[C@]1(F)SCN[C@@]1(F)CCl
Product: CCC1(F)SCN/C1=C\Cl.F
Barrier: 1.92 ± 0.03 eV
Reaction energy: 0.70 ± 0.03 eV

Reactant: CC[C@]1(F)SCN[C@@]1(F)CCl
Product: CCC1(F)SCN/C1=C/Cl.F
Barrier: 2.07 ± 0.03 eV
Reaction energy: 0.92 ± 0.03 eV

Reactant: CC[C@]1(F)SCN[C@@]1(F)CCl
Product: C=N[C@@](F)(CCl)[C@@](F)(S)CC
Barrier: 2.31 ± 0.03 eV
Reaction energy: 0.81 ± 0.03 eV

Reactant: CC[C@]1(F)SCN[C@@]1(F)CCl
Product: C/C=C1\SCNC1(F)CCl.F
Barrier: 2.39 ± 0.03 eV
Reaction energy: 0.52 ± 0.03 eV

Reactant: CC[C@]1(F)SCN[C@@]1(F)CCl
Product: C/C=C1/SCNC1(F)CCl.F
Barrier: 2.74 ± 0.03 eV
Reaction energy: 0.66 ± 0.03 eV

Reactant: CC[C@]1(F)SCN[C@@]1(F)CCl
Product: CC[C@]1(F)SCNC[C@@]1(F)Cl
Barrier: 2.82 ± 0.03 eV
Reaction energy: 0.13 ± 0.03 eV

Reactant: CC[C@]1(F)SCN[C@@]1(F)CCl
Product: CCC1(F)SCN=C1F.CCl
Barrier: 4.67 ± 0.03 eV
Reaction energy: 0.79 ± 0.03 eV


Reactant: CC(=N)N(C=O)NC(C)=O
Product: CC(=N)[N+](=C/O)/N=C(/C)[O-]
Barrier: 1.15 ± 0.03 eV
Reaction energy: 1.10 ± 0.03 eV

Reactant: CC(=N)N(C=O)NC(C)=O
Product: CC#N.CC(=O)N/N=C/O
Barrier: 1.53 ± 0.03 eV
Reaction energy: 0.71 ± 0.03 eV

Reactant: CC(=N)N(C=O)NC(C)=O
Product: C/C(O)=[NH+]/N=C\[O-].CC#N
Barrier: 1.53 ± 0.03 eV
Reaction energy: 0.93 ± 0.03 eV

Reactant: CC(=N)N(C=O)NC(C)=O
Product: C=C(N)N(C=O)NC(C)=O
Barrier: 2.97 ± 0.03 eV
Reaction energy: 0.31 ± 0.03 eV

Reactant: CC(=N)N(C=O)NC(C)=O
Product: C=C(O)NN(C=O)C(C)=N
Barrier: 3.11 ± 0.03 eV
Reaction energy: 0.99 ± 0.03 eV


Reactant: NC(=O)[C@@H]1C=C[C@H](c2ccncc2)C=C1
Product: C1=CCC(c2ccncc2)C=C1.N=C=O
Barrier: 2.63 ± 0.05 eV
Reaction energy: 0.73 ± 0.05 eV

Reactant: NC(=O)[C@@H]1C=C[C@H](c2ccncc2)C=C1
Product: NC(=O)[C@H]1[C@H]2C=C(c3ccncc3)C[C@H]21
Barrier: 2.86 ± 0.05 eV
Reaction energy: 0.33 ± 0.05 eV

Reactant: NC(=O)[C@@H]1C=C[C@H](c2ccncc2)C=C1
Product: O=C1N[C@H]2C[C@@H]1C=C[C@H]2c1ccncc1
Barrier: 3.67 ± 0.10 eV
Reaction energy: -0.39 ± 0.05 eV


Reactant: O=NC(O)=C=C1CCC1
Product: OC1=NOC1=C1CCC1
Barrier: 1.39 ± 0.03 eV
Reaction energy: -0.56 ± 0.03 eV